Calculated reactions (gas phase, electronic energies; relative to separate molecules; closed-shell steps only)

product, barrier (eV)

CC(C)=C(C)/N=C1\BCC1
B=CC/C=N/C(C)=C(C)C	1.77 ± 0.03
C=C[BH2-]C#[N+]C(C)=C(C)C	2.01 ± 0.03

* * *

CO[C@@]1(F)[SiH2]C[C@H]1O
C=CC(F)(OC)[SiH2]O	2.02 ± 0.03
CO/C(F)=C/C[SiH2]O	2.25 ± 0.02
COC1(F)C=C[SiH2]1.O	3.04 ± 0.02  (loss of water)
COC(F)(C=O)[SiH2]C	3.46 ± 0.03

* * *

CC(C)S[C@@H](N)[C@H](O)CO
CC(C)SCN.O=CCO	3.98 ± 0.03

* * *

O=C1C=C(S)C1Cl
O=C=C/C(S)=C/Cl	1.08 ± 0.02  (ring opening)
O=C1CC(=S)C1Cl	2.45 ± 0.02
O=C(C=C=S)CCl	3.00 ± 0.02
OC1=CC(=S)C1Cl	3.05 ± 0.02  ([1,5] hydrogen shift)

* * *

NC(N)(S)C=O.O=C1C=NC1=S
NC(N)(C=O)SC1(S)N=CC1=O	1.18 ± 0.04  (addition)
NC(N)(C=O)SC1(O)C=NC1=S	1.73 ± 0.04  (addition)
NC(N)(C=O)SC(=O)/C=N\C=S	1.97 ± 0.04
NC(N)(C=O)SN(C=S)C=C=O	2.13 ± 0.09

* * *

C=C(C(C)=S)C1COC1
C=C(S)C(=C)C1COC1	2.57 ± 0.03  ([1,3] hydrogen shift)
C=CC(=C)C(C)=S.C=O	2.84 ± 0.03  (retro-[2+2] cycloaddition)
C/C(=C1\CS1)C1COC1	2.87 ± 0.09
C=C(CO)C(=C)C(C)=S	3.59 ± 0.03

* * *

C=C(C)P(C)F.FOC1CC=N1
C=C(C)P(C)(F)(F)OC1CC=N1	0.30 ± 0.04
C[C@@H](C[C@H]1CC(OF)=N1)P(C)F	1.31 ± 0.04  (addition)
C[C@@H](CN1C=C[C@@H]1OF)P(C)F	1.85 ± 0.04  (addition)

* * *

NC[C@@H](CF)N[C@H](N)S
N/C=N\C(CN)CF.S	0.99 ± 0.03  (loss of hydrogen sulfide)
NCC(CF)NC=[NH2+].[SH-]	1.20 ± 0.03  (dissociation)
NC[C@@H](CF)[NH2+][C@H](N)[S-]	1.33 ± 0.03  ([1,3] hydrogen shift)
NC[C@@H](CF)N[C@H]([NH3+])[S-]	1.43 ± 0.03  ([1,3] hydrogen shift)

* * *

C=NC#CCl.O[C@@H]1C[C@H]2ON12
O[C@@H]1C[C@@]2(CN=C=CCl)ON12	2.35 ± 0.03  (addition)

* * *

CB1CCC(C)C1
C=C(C)CCBC	1.88 ± 0.02
C=CC(C)CBC	2.07 ± 0.02
C/B=C/C(C)CC	2.68 ± 0.02
C=BCC(C)CC	2.75 ± 0.02
C/C=C/CB(C)C	3.58 ± 0.09

* * *

COC1=COCC(CF)=C1
C=C(/C=C(\C=O)OC)CF	1.18 ± 0.03  (ring opening)
COC1=CC(CF)=COC1	2.14 ± 0.03  ([1,5] hydrogen shift)
CO[C@@H]1[C@H]2OC=C(CF)[C@@H]12	2.42 ± 0.03
COC1=C/C(=C/F)COC1	2.93 ± 0.03  ([1,5] hydrogen shift)
COC1=C/C(=C\F)COC1	3.11 ± 0.03  ([1,5] hydrogen shift)
COC1=C[C@@H](CF)[C@H]2O[C@@H]12	3.36 ± 0.03

* * *

C[C@@H](O)[C@@H](C)CC[C@H](N)S
C[C@@H](O)[C@@H](C)CC[C@H]([NH3+])[S-]	1.38 ± 0.03  ([1,3] hydrogen shift)
C=C[C@@H](C)CC[C@H](N)S.O	3.00 ± 0.03  (loss of water)
CC=O.CCCCC(N)S	3.94 ± 0.03  (loss of acetaldehyde)